Calculated reaction energies (gas phase, no zero-point energy; products apart; machine-learned potential, ±2 kJ/mol)

**C/C(F)=C\[SiH](S)Cl**
  C=C(C)F.S=[SiH]Cl   reaction energy 121 kJ/mol
  C/C(F)=C\[SiH]=S.Cl   reaction energy 199 kJ/mol  (loss of hydrogen chloride)
  C[C@@H](F)[C@@H]1S[Si@H]1Cl   reaction energy 47 kJ/mol
  CC#C[SiH](S)Cl.F   reaction energy 87 kJ/mol  (loss of hydrogen fluoride)
  C=C=C[SiH](S)Cl.F   reaction energy 113 kJ/mol  (loss of hydrogen fluoride)